Partners for O=C(F)Cc1cccs1: lowest computed barriers found (gas phase, no zero-point energy; reactants and products apart; from a machine-learned potential, ±4 kJ/mol)

cyclopentadiene: O=C(F)CC1=C[C@@H]2[C@H](S1)[C@H]1C=C[C@@H]2C1, barrier 107 kJ/mol, ΔE -49 kJ/mol
ammonia: F.NC(=O)Cc1cccs1, barrier 107 kJ/mol, ΔE -36 kJ/mol
phosphaethene: O=C(F)/C=C1/SC=CC1CP, barrier 108 kJ/mol, ΔE -50 kJ/mol
dimethylamine: CN(C)C(O)(F)Cc1cccs1, barrier 108 kJ/mol, ΔE -41 kJ/mol
methanol: COC(=O)Cc1cccs1.F, barrier 111 kJ/mol, ΔE -45 kJ/mol
pyrrole: F[C@@]1(Cc2cccs2)O[C@@H]2C=C[C@H]1N2, barrier 120 kJ/mol, ΔE 75 kJ/mol
hydrogen bromide: F.O=C(Br)Cc1cccs1, barrier 125 kJ/mol, ΔE 6 kJ/mol
1,3-butadiene: O=C(F)C[C@@]12CC=CC[C@@H]1C=CS2, barrier 128 kJ/mol, ΔE -90 kJ/mol
isoprene: CC1=CC[C@@]2(CC(=O)F)SC=C[C@H]2C1, barrier 131 kJ/mol, ΔE -94 kJ/mol
1-methoxybutadiene: CO[C@@H]1C=CC[C@H]2C=C(CC(=O)F)S[C@H]21, barrier 135 kJ/mol, ΔE -75 kJ/mol
ethanol: CCOC(O)(F)Cc1cccs1, barrier 140 kJ/mol, ΔE -43 kJ/mol
hydrogen cyanide: N=CC1C=CS/C1=C/C(=O)F, barrier 154 kJ/mol, ΔE 21 kJ/mol
hydrogen fluoride: OC(F)(F)Cc1cccs1, barrier 156 kJ/mol, ΔE -28 kJ/mol
vinyl alcohol: O=CCC1CC=C(CC(=O)F)S1, barrier 161 kJ/mol, ΔE -53 kJ/mol
pyridine: O=C(F)CC1=C[C@@H]2[C@@H]3C=C[C@@H](N=C3)[C@@H]2S1, barrier 164 kJ/mol, ΔE 51 kJ/mol
2-methoxybutadiene: C/C=C(\Cc1ccsc1CC(=O)F)OC, barrier 193 kJ/mol, ΔE -104 kJ/mol